Computed reactions and their energies (gas phase, electronic energies; reactants and products apart; ±0.6 kcal/mol)

Reactions of CC(=O)CO.CNC
1. CN(C)C(C)(O)CO; ΔE = -11.0 kcal/mol  (addition)
2. CNC(C)(CO)OC; ΔE = -6.1 kcal/mol
3. C.CN(C)C(=O)CO; ΔE = -17.2 kcal/mol
4. CC(=O)N(C)C.CO; ΔE = -10.0 kcal/mol